Computed activation energies (gas phase, electronic energies; closed-shell steps only; ±0.03 eV)

{
  "reactant": "BC(C)=C=C=C(CC)CN",
  "reactions_ev": [
    {
      "product": "[BH2-]=C(C)C=C=C(C=[NH2+])CC",
      "barrier": 2.55,
      "type": "[1,4] hydrogen shift"
    }
  ]
}